Calculated reactions (gas phase, electronic energies; relative to separate molecules; closed-shell steps only)

N#CN/C=C\[OH+][BH-]1CCC1=O
* N#CN1C=C[OH+][BH-]1CCC=O, barrier 154 ± 3 kJ/mol

---

CN1NC1C=N.S=C=C=NN1NS1
* CN1C(C=N)[NH+]1C([S-])=C=NN1NS1, barrier 41 ± 9 kJ/mol  (addition)

---

CC(N)(C#N)NN
* CC([NH3+])(C#N)[N-]N, barrier 242 ± 2 kJ/mol  ([1,3] hydrogen shift)
* C=C(C#N)NN.N, barrier 335 ± 2 kJ/mol  (loss of ammonia)
* CC1(N)NNC1=N, barrier 378 ± 2 kJ/mol